Loss of propene, calculated (gas phase, electronic energies; products apart; closed-shell steps only; ±0.6 kcal/mol)

barrier, reaction energy in kcal/mol
- CC(C)C(F)C#CO → C=CC.OC=C=CF: 57, +21
- CC(C)P(C)C=S → C/P=C/S.C=CC: 45, +29
- CC(C)SC(=C=S)C(C)(C)N → C=CC.CC(C)(N)C(=S)C=S: 53, +27
- C=C(C)C(=N)/N=C\C → C/C=N\C#N.C=CC: 104, +18
- CCN/N=C(\C)OC(C)C → C=CC.CCN/N=C(\C)O: 67, +18
- BN(C)OC(C)C → BN(C)O.C=CC: 63, +20
- CC(C)N[C@H](C)[C@H](C)N → C=CC.C[C@@H](N)[C@H](C)N: 73, +19
- C=C=C(CN)OC(C)C → C=CC.C=CC(=O)CN: 47, -6
- C=CC(O)(C=C)C(C)C → C=C/C(O)=C/C.C=CC: 60, +16
- C=CCN1CC1C → C=CC.CC1=NC1: 53, +21